Calculated reactions and barriers (gas phase, no zero-point energy; products apart; ±0.03 eV)

reactant: CC(C)[C@@H](C)C[O:1][C@@H:2](N)[OH:3]
product: CC(C)C(C)C[OH:1].N[CH:2]=[O:3]
bonds: broken O1-C2, O3-H4; formed O1-H4
barrier: 1.66 eV
reaction energy: 0.06 eV

reactant: CC(C)[C@H](C)CO[C@H:1]([NH2:2])[OH:3]
product: CC(C)C(C)CO[CH:1]=[O:3].[NH3:2]
bonds: broken C1-N2, O3-H4; formed N2-H4
barrier: 1.73 eV
reaction energy: -0.07 eV

reactant: CC(C)[C@@H](C)CO[C@@H:1]([NH2:2])[OH:3]
product: CC(C)C(C)CO[CH:1]=[NH:2].[OH2:3]
bonds: broken C1-O3, N2-H4; formed O3-H4
barrier: 2.38 eV
reaction energy: 0.38 eV

reactant: CC(C)[C@H](C)[CH2:1][O:2][C@H:3](N)O
product: CC(C)C(C)[CH3:1].N[C:3](O)=[O:2]
bonds: broken C1-O2, C3-H4; formed C1-H4
barrier: 4.09 eV
reaction energy: -0.93 eV